Isomers by computed energy, kcal/mol (gas phase, no zero-point energy; best shapes found; from a machine-learned potential)

C/N=C(\N)C(C)C(N)=O < CNC(=N)C(C)(N)C=O < C=C(/C(N)=N/C)C(N)O < CN1C(=N)[C@@]1(C)[C@@H](N)O
0, 22 ± 1, 29 ± 1, 55 ± 1

C/C(=C/S)[C@@H]1CNC[C@H]1Cl ≈ C[C@@H](C=S)[C@@H]1CNC[C@H]1Cl < C[C@@H](C=S)[C@@H]1C[NH2+]C[C-]1Cl
0, 0, 63 ± 1

CCCN=C=CC(N)=S < CCCN=C=CC(=N)S < CCCNC#CC(N)=S < CCCN=C=C=C(N)S < CCCN=C=C=C([NH3+])[S-]
0, 12 ± 1, 17 ± 1, 28 ± 1, 47 ± 1

C=C1CCC(=C)N1[SiH3] < C#CN([SiH3])C(=C)CC < C=C1CCC[C]N1[SiH3] < CCC1=[N+]([SiH3])[C-]=CC1
0, 39 ± 1, 40 ± 1, 51 ± 1

COS/N=C/S < COC(S)N=S < COC1SN1S < COC([S-])[NH+]=S
0, 14 ± 2, 15 ± 2, 19 ± 2

CC[C@@H]1C[C@H](Br)C(C#N)=N1 < CC/C=N/C(C#N)=C(\C)Br < C/C=C/N/C(C#N)=C(\C)Br < CCC#[N+][C-](C#N)C(C)Br
0, 12 ± 1, 20 ± 1, 39 ± 1